Computed reactions, easiest found (gas phase, electronic energies; reactants and products apart; closed-shell steps only; from a machine-learned potential)

C=P.CS(=O)(=O)CCBr
- CPOS(C)(=O)=CCBr: Ea = 148 ± 3 kJ/mol   ΔE 26 ± 3 kJ/mol  (addition)
- CS1(=O)(CCBr)CPO1: Ea = 157 ± 3 kJ/mol   ΔE 113 ± 3 kJ/mol  ([2+2] cycloaddition)
- C=S(=O)(CCBr)OPC: Ea = 160 ± 3 kJ/mol   ΔE 49 ± 3 kJ/mol  (addition)
- C=S(=O)(CCBr)OCP: Ea = 245 ± 3 kJ/mol   ΔE 138 ± 3 kJ/mol  (addition)

---

CC(P)Br
- Br.CC=P: Ea = 203 ± 1 kJ/mol   ΔE 78 ± 1 kJ/mol  (loss of hydrogen bromide)
- CC=[PH2]Br: Ea = 208 ± 8 kJ/mol   ΔE 68 ± 1 kJ/mol  ([1,2] shift of a group)
- Br.C=CP: Ea = 227 ± 1 kJ/mol   ΔE 90 ± 1 kJ/mol  (loss of hydrogen bromide)
- PCCBr: Ea = 295 ± 1 kJ/mol   ΔE 2 ± 1 kJ/mol

---

C#CC(=C=NSC)SS
- C=C=C(C#[N+]SC)S[S-]: Ea = 121 ± 3 kJ/mol   ΔE 114 ± 9 kJ/mol  ([1,5] hydrogen shift)
- C#CC(=S)/C(S)=N/SC: Ea = 185 ± 9 kJ/mol   ΔE -56 ± 3 kJ/mol  ([1,3] shift of a group)

---

Fc1ccc(CCBr)cc1
- Br.C=Cc1ccc(F)cc1: Ea = 249 ± 3 kJ/mol   ΔE 81 ± 3 kJ/mol  (loss of hydrogen bromide)
- FC1C=CC(=CCBr)C=C1: Ea = 415 ± 3 kJ/mol   ΔE 118 ± 3 kJ/mol  ([1,5] hydrogen shift)
- FC1=C=CC(CCBr)=CC1: Ea = 451 ± 3 kJ/mol   ΔE 315 ± 3 kJ/mol

---

C/C(O)=N/C=O.C1CC2N=C2N1
- C[C@@](O)(NC=O)N1CC[C@@H]2N=C21: Ea = 133 ± 4 kJ/mol   ΔE -63 ± 4 kJ/mol  (addition)

---

CC(=O)CC(C)Br.c1cc[nH]c1
- C[C@@H](Br)C[C@](C)(O)n1cccc1: Ea = 215 ± 4 kJ/mol   ΔE -34 ± 4 kJ/mol  (addition)
- C[C@@H](Br)C[C@@](C)(O)n1cccc1: Ea = 216 ± 4 kJ/mol   ΔE -30 ± 4 kJ/mol  (addition)

---

C[C@@H](O)N1[C@H](N)C[C@@H]2C[C@@H]21
- C1=N[C@H]2C[C@H]2C1.CC=O.N: Ea = 156 ± 3 kJ/mol   ΔE 95 ± 3 kJ/mol
- C=C1C[C@@H](N)N([C@@H](C)O)C1: Ea = 268 ± 3 kJ/mol   ΔE -40 ± 3 kJ/mol
- CC1=CC[C@@H](N)N1[C@@H](C)O: Ea = 284 ± 9 kJ/mol   ΔE -74 ± 3 kJ/mol
- C[C@@H](O)N[C@H]1C[C@H]1/C=C\N: Ea = 337 ± 3 kJ/mol   ΔE 41 ± 3 kJ/mol

---

Cl/C(=[O+]\[BH-]1C2PC(Cl)C12)C1CO1
- Cl[C@@H]1P[C@@H]2[C@H]1BO[C@]2(Cl)[C@H]1CO1: Ea = 90 ± 4 kJ/mol   ΔE -248 ± 4 kJ/mol  ([1,3] shift of a group)